Computed reactions, easiest found (gas phase, electronic energies; products apart; closed-shell steps only)

reactant: CC(=O)O[SiH2]OCC(N)=O
product: CC(=O)O[Si@@H]1OC[C@@H](N)O1
barrier: 45.9 ± 0.7 kcal/mol
reaction energy: -24.4 ± 0.7 kcal/mol

reactant: CC(=O)O[SiH2]OCC(N)=O
product: CC(=O)O[SiH2]OCC(=N)O
barrier: 48.2 ± 0.7 kcal/mol
reaction energy: 11.3 ± 0.7 kcal/mol

reactant: CC(=O)O[SiH2]OCC(N)=O
product: CC(=O)NC(=O)CO[SiH2]O
barrier: 54.4 ± 0.7 kcal/mol
reaction energy: 6.4 ± 0.7 kcal/mol

reactant: CC(=O)O[SiH2]OCC(N)=O
product: CC(=O)O[SiH2]O/C=C(\N)O
barrier: 68.8 ± 0.7 kcal/mol
reaction energy: 24.4 ± 0.7 kcal/mol

reactant: CC(=O)O[SiH2]OCC(N)=O
product: C=C=O.NC(=O)CO[SiH2]O
barrier: 69.5 ± 0.7 kcal/mol
reaction energy: 34.5 ± 0.7 kcal/mol

reactant: CC(=O)O[SiH2]OCC(N)=O
product: C=C(O)O[SiH2]OCC(N)=O
barrier: 77.0 ± 0.7 kcal/mol
reaction energy: 25.0 ± 0.7 kcal/mol

reactant: CC(=O)O[SiH2]OCC(N)=O
product: CO[SiH2]OC(C)=O.N=C=O
barrier: 89.5 ± 0.7 kcal/mol
reaction energy: 17.7 ± 0.7 kcal/mol

reactant: CO[SiH2]OC(F)(F)F
product: CO[SiH2]F.O=C(F)F
barrier: 34.1 ± 0.6 kcal/mol
reaction energy: -0.8 ± 0.6 kcal/mol

reactant: CO[SiH2]OC(F)(F)F
product: C[O+]=[SiH-].F.O=C(F)F
barrier: 77.5 ± 0.6 kcal/mol
reaction energy: 79.9 ± 0.6 kcal/mol

reactant: CO[SiH2]OC(F)(F)F
product: C=O.FC(F)(F)O[SiH3]
barrier: 84.5 ± 0.6 kcal/mol
reaction energy: 53.3 ± 0.6 kcal/mol

reactant: CO[SiH2]OC(F)(F)F
product: C1O[SiH2]1.OC(F)(F)F
barrier: 85.7 ± 0.6 kcal/mol
reaction energy: 70.6 ± 0.6 kcal/mol

reactant: CO[SiH2]OC(F)(F)F
product: C.O=[SiH]OC(F)(F)F
barrier: 87.4 ± 0.6 kcal/mol
reaction energy: 20.3 ± 0.6 kcal/mol

reactant: CO[SiH2]OC(F)(F)F
product: CO[SiH]=O.FC(F)F
barrier: 111.8 ± 0.6 kcal/mol
reaction energy: 31.3 ± 0.6 kcal/mol

reactant: [SiH3][SiH2]OCBr
product: C=[O+][SiH2-].[SiH3]Br
barrier: 52.5 ± 0.3 kcal/mol
reaction energy: 59.5 ± 2.0 kcal/mol

reactant: [SiH3][SiH2]OCBr
product: [H][H].[SiH2]=[SiH]OCBr
barrier: 69.8 ± 0.3 kcal/mol
reaction energy: 52.7 ± 0.4 kcal/mol

reactant: [SiH3][SiH2]OCBr
product: O=CBr.[SiH3][SiH3]
barrier: 72.7 ± 0.3 kcal/mol
reaction energy: 37.1 ± 0.3 kcal/mol

reactant: [SiH3][SiH2]OCBr
product: BrC1O[SiH2][SiH2]1.[H][H]
barrier: 88.0 ± 0.3 kcal/mol
reaction energy: 31.0 ± 0.3 kcal/mol

reactant: C=C(C)CO[SiH2][N+](=O)[O-]
product: C=C(C)CO[SiH2]ON=O
barrier: 8.6 ± 0.6 kcal/mol
reaction energy: -18.1 ± 0.6 kcal/mol

reactant: C=C(C)CO[SiH2][N+](=O)[O-]
product: C=C(C)C1O[SiH2]1.O=NO
barrier: 54.9 ± 0.6 kcal/mol
reaction energy: 45.8 ± 0.7 kcal/mol

reactant: C=C(C)CO[SiH2]c1cccs1
product: C=C1CO[SiH2][C@@H]2SC=C[C@H]2C1
barrier: 57.9 ± 0.8 kcal/mol
reaction energy: 8.9 ± 0.8 kcal/mol

reactant: C=C(C)CO[SiH2]c1cccs1
product: CC1=CO[SiH2][C@@H]2SC=C[C@H]2C1
barrier: 58.1 ± 0.8 kcal/mol
reaction energy: 4.7 ± 0.8 kcal/mol

reactant: C=C(C)CO[SiH2]c1cccs1
product: C=C(C)CO[SiH2]c1ccsc1
barrier: 79.9 ± 0.8 kcal/mol
reaction energy: 1.9 ± 0.8 kcal/mol

reactant: C#C[SiH2]OCc1ccc(C#N)cc1
product: C#C[Si@@H]1OCC2=CCC(C#N)=C[C@H]21
barrier: 62.3 ± 0.9 kcal/mol
reaction energy: 9.7 ± 0.9 kcal/mol

reactant: C#C[SiH2]OCc1ccc(C#N)cc1
product: N#CC1=C[C@@H]2C=C3[SiH2]OCC2=C[C@@H]13
barrier: 74.2 ± 0.9 kcal/mol
reaction energy: 50.4 ± 0.9 kcal/mol

reactant: C#C[SiH2]OCc1ccc(C#N)cc1
product: N#CC1=CCC2(C=C=[SiH]OC2)C=C1
barrier: 81.3 ± 0.9 kcal/mol
reaction energy: 60.1 ± 0.9 kcal/mol